Calculated reaction energies (gas phase, electronic energies; reactants and products apart; closed-shell steps only; machine-learned potential)

reaction, reaction energy (kcal/mol)
FCC1NS1.O=C1OC1CF -> O=C([C@@H](O)CF)N1S[C@H]1CF | -36.2 ± 0.8
C#N.COC(=O)/C=C/c1ccc(N)cc1 -> COC(=O)/C=C/C1=CC(C=N)C(=N)C=C1 | 19.4 ± 1.1
COC(=O)/C=C/CC(C)=O.O -> CO/C(O)=C/C(O)CC(C)=O | 9.7 ± 0.4
COC(=O)/C=C/CC(C)=O.O -> COC(=O)/C=C/CC(C)(O)O | -10.0 ± 0.4
COC(=O)/C=C/CC(C)=O.O -> COC(=O)CC(O)CC(C)=O | -15.6 ± 0.4
COC(=O)/C=C/CC(C)=O.O -> CC(=O)C/C=C/C(=O)O.CO | 4.3 ± 0.5
COC(=O)/C=C/CC(C)=O.O -> COC(=O)C(O)CCC(C)=O | -14.5 ± 0.4
COC(=O)/C=C/CC(C)=O.O -> C/C=C/C(=O)OC.CC(=O)O | -11.5 ± 0.4
CC1(SN=S)CC=CC1 -> CC1=CC=CC1.S=NS | 22.6 ± 2.1
CC1(SN=S)CC=CC1 -> C=C1CC=CC1.S=NS | 29.2 ± 2.1
C=NC1=CCCC1=O -> C#[N+]C1=C([O-])CCC1 | 27.0 ± 0.6
C=NC1=CCCC1=O -> C=CC1(N=C)CC1=O | 50.1 ± 0.6
C=NC1=CCCC1=O -> C=NC1=CCC=C1O | 11.4 ± 0.6
C=NC1=CCCC1=O -> C=N/C=C/CC=C=O | 27.5 ± 0.6
C=NC1=CCCC1=O -> C/N=C1/C=CCC1=O | 2.8 ± 0.6
C=NC1=CCCC1=O -> C=NC1=C(O)CC=C1 | 9.4 ± 0.6
C=NC1=CCCC1=O -> C#N.OC1=C=CCC1 | 66.9 ± 0.6
C=[N+](C)[O-].COC(=O)/C=C\Br -> COC(=O)[C@@H]1ON(C)C[C@@H]1Br | -30.3 ± 0.8
C=[N+](C)[O-].COC(=O)/C=C\Br -> COC(=O)/C=C\ON(C)CBr | -21.1 ± 0.8
NC#CNCO.c1cc[nH]c1 -> NC(=C=NCO)C1C=CNC1 | -7.3 ± 0.8
NC#CNCO.c1cc[nH]c1 -> NC#CNCOC1C=CCN1 | 10.3 ± 0.8
N/C(=C/F)C(N)S -> N[C@@H]1S[C@@]1(N)CF | -6.3 ± 0.5
N/C(=C/F)C(N)S -> N=C/C(N)=C\F.S | 12.1 ± 0.5
N/C(=C/F)C(N)S -> N[C@@H]1[C@@H](F)[C@@]1(N)S | 10.2 ± 0.5
N/C(=C/F)C(N)S -> N=C(CF)C(N)S | -4.6 ± 0.5
N/C(=C/F)C(N)S -> N=CC(=N)CF.S | 8.7 ± 0.5